Loss of hydrogen fluoride, calculated (electronic energies, gas phase; products apart; closed-shell steps only; machine-learned potential, ±0.02 eV)

(barrier, reaction energy; eV)
COC(OC)C(C)F → CO[C@@H]1OC[C@H]1C.F: 3.97, 0.49
C#CC(F)(C=O)CC → C#CC(=C=O)CC.F: 3.21, 0.33
CCC(F)(NN)/C(Br)=C/O → C/C=C(NN)/C(Br)=C/O.F: 1.80, 0.78
CC(C)C/N=C\CF → C=C=NCC(C)C.F: 3.38, 0.57
CN[SiH2]CC(C)CF → C=C(C)C[SiH2]NC.F: 2.77, 0.43
N=C(F)/C=C(\F)C1CCC1 → F.N#C/C=C(\F)C1CCC1: 2.27, 0.13